Calculated relative energies of isomers, kJ/mol (electronic energies, gas phase; best shapes found)

CCSC(=O)C(C)Cl  0
CCOC(=S)C(C)Cl  49 ± 2
CCO/C(S)=C(/C)Cl  115 ± 2

---

CC1=C(C)C2=NC2C=C1  0
C[C@@]1(C#N)[C@@H]2C=C[C@@]21C  12 ± 9
CC1=C=N[C@H]2C=C[C@@]12C  220 ± 9

---

CN(/C=C/S(C)(=O)=O)CCN  0
CN(C=C=S(C)(=O)O)CCN  223 ± 3
CS(=O)(O)=CC1CN1CCN  247 ± 3

---

C=C(C)CC(/C=N\C)C(F)(F)F  0
C=C(C)CN(C)/C=C/C(F)(F)F  6 ± 4
CN1C[C@]2(C)C[C@@H](C(F)(F)F)[C@H]12  50 ± 4

---

CBNC  0
BNCC  36 ± 1
C[BH-]1C[NH2+]1  117 ± 1
C=[NH+][BH2-]C  155 ± 1

---

C[C@H]1N=CC=C[C@]1(N)S  0
CC1C(N)=CC=CN1S  27 ± 3
CC1C(=N)C=CCN1S  38 ± 3
C\C=C(N)/C=C\C=N\S  80 ± 3
CC1C(=[NH2+])CC=CN1[S-]  112 ± 3
N[C@]12C=CCN(S)[C@H]1C2  117 ± 3
C[C-]1C(N)=CCC=[N+]1S  153 ± 3

---

CN1CSC(c2ccc(Cl)cc2)C1  0
CN(/C=C/c1ccc(Cl)cc1)CS  43 ± 4
C/[N+](=C/Cc1ccc(Cl)cc1)C[S-]  130 ± 4
C/[N+](=C\Cc1ccc(Cl)cc1)C[S-]  137 ± 4
C[NH+](/C=C/c1ccc(Cl)cc1)C[S-]  159 ± 4

---

C=CN(C)CCl  0
CN1CCC1Cl  22 ± 2
[CH2-]/[N+](=C/C)CCl  165 ± 2

---

BOC(CCC(=O)O)SC  0
BO[C@]1(SC)CC[C@@H](O)O1  53 ± 3
[BH3-]O/C(CCC(=O)O)=[S+]\C  110 ± 3
[BH3-][OH+]C1(SC)CCC(=O)O1  169 ± 3
[BH3-][OH+]C1(SC)CC=C(O)O1  265 ± 3

---

CC[Si](N)(Cl)N(C)C  0
CN(C)C[Si](C)(N)Cl  80 ± 2
CN(C)C[SiH](N)CCl  275 ± 2